Easiest reactions found, calculated (gas phase, no zero-point energy; from a machine-learned potential)

reaction, barrier, reaction energy (kcal/mol)
C=C=C1CC1S -> CC#CCC=S | 26.6 ± 0.5 | -19.1 ± 0.4
C=C=C1CC1S -> C=CC(=C)C=S | 47.1 ± 0.5 | -33.2 ± 0.4
C=C=C1CC1S -> C=C=CCC=S | 47.4 ± 2.1 | -16.4 ± 0.4
C=C=C1CC1S -> C=C=C(C)C=S | 61.3 ± 0.4 | -25.0 ± 0.4
C=C=C1CC1S -> C=C(S)C1=CC1 | 64.9 ± 0.5 | -1.2 ± 0.4
C=C=C1CC1S -> SC1CC#CC1 | 71.4 ± 0.4 | +29.0 ± 0.5